Computed reactions, easiest found (electronic energies, gas phase; relative to the pair in contact; products in contact; ±0.016 eV)

Reactions of CS[SiH2]Cl.[Br-]

| product | barrier (eV) | reaction energy (eV) |
|---|---|---|
| CBr.[S-][SiH2]Cl | 0.76 | 0.21 |